Computed reactions, easiest found (gas phase, electronic energies; relative to the pair in contact; products in contact)

COC(=O)Cc1cccs1.[Br-]

| product | barrier (kcal/mol) | reaction energy (kcal/mol) |
|---|---|---|
| CBr.O=C([O-])Cc1cccs1 | 23.4 ± 0.8 | 12.3 ± 0.8 |
| COC(=O)C/C([S-])=C/C=C/Br | 52.4 ± 0.8 | 33.7 ± 0.8 |
| COC(=O)C/C(Br)=C\C=C/[S-] | 60.5 ± 0.8 | 35.8 ± 0.8 |

CC(=O)OCC1CCC1.[C-]#N

| product | barrier (kcal/mol) | reaction energy (kcal/mol) |
|---|---|---|
| CC([O-])(C#N)OCC1CCC1 | 12.2 ± 0.8 | 7.4 ± 0.8 |
| C#N.C=C([O-])OCC1CCC1 | 18.0 ± 0.8 | 15.2 ± 0.8 |
| [CH2-]CC(CC#N)COC(C)=O | 56.6 ± 0.8 | 23.5 ± 0.8 |
| [CH2-]CCC(C#N)COC(C)=O | 58.3 ± 0.8 | 27.4 ± 0.8 |
| C1CCC1.CC(=O)O[CH-]C#N | 82.8 ± 0.8 | 21.8 ± 0.8 |

CCCC(=O)OC.C[O-]

| product | barrier (kcal/mol) | reaction energy (kcal/mol) |
|---|---|---|
| CC/C=C(\[O-])OC.CO | 1.0 ± 0.4 | -6.9 ± 0.4 |

CC(=O)OCOC(F)(F)F.C[S-]

| product | barrier (kcal/mol) | reaction energy (kcal/mol) |
|---|---|---|
| C=C([O-])OCOC(F)(F)F.CS | 13.7 ± 0.8 | 9.9 ± 0.8 |
| CSCOC(C)=O.[O-]C(F)(F)F | 15.5 ± 0.8 | -29.3 ± 0.9 |